Calculated relative energies of isomers, kJ/mol (gas phase, no zero-point energy; best shapes found)

| isomer | energy |
|---|---|
| N=CCc1cccs1 | 0 |
| C/N=C/c1cccs1 | 8 ± 2 |
| C=NCc1cccs1 | 35 ± 2 |
| N=C/C=C1\CC=CS1 | 58 ± 2 |
| c1csc(C2CN2)c1 | 68 ± 2 |
| [CH2-]/[NH+]=C/c1cccs1 | 134 ± 2 |
| C1=C/C(=C2/CN2)SC1 | 174 ± 2 |
| C1=C[C@]2(SC1)[C@@H]1CN12 | 217 ± 2 |
| C1=CC2NCC=C1S2 | 258 ± 2 |
| C1=C[C@@]2(SC1)[C@H]1N[C@H]12 | 258 ± 2 |

| isomer | energy |
|---|---|
| C=CC1CCC=C(F)C1 | 0 |
| C=CC1(C)CCC=C1F | 23 ± 3 |
| C[C@H]1[C@@]2(C)CC=C[C@@]12F | 41 ± 3 |

| isomer | energy |
|---|---|
| CC[C@]1(C)OC[C@@H](N)N1C | 0 |
| CCC(C)(OC)N(C)C=N | 30 ± 3 |
| C=C(CC)N(C)C(N)CO | 51 ± 3 |
| CCC(C)(NC)OCC=N | 59 ± 3 |

| isomer | energy |
|---|---|
| CC(=[OH+])CB(O)O | 0 |
| CC(C=[OH+])B(O)O | 64 ± 2 |
| CC1(B(O)O)C[OH+]1 | 148 ± 2 |
| C[C+](CO)B(O)O | 184 ± 2 |

| isomer | energy |
|---|---|
| CC(OC=O)/C(CCl)=N/S | 0 |
| COC1OCC(CCl)=[N+]1[S-] | 87 ± 3 |
| COC1OC=C(CCl)N1S | 96 ± 3 |
| COC(S)/N=C(\C=O)CCl | 99 ± 3 |
| CO[C@H]1O[C@@H]1/C(CCl)=N/S | 166 ± 3 |
| CO/C=[N+](S)\C(=C/[O-])CCl | 202 ± 3 |

| isomer | energy |
|---|---|
| CC1=C(CO)C(=O)P1 | 0 |
| C=C1P=C(O)C1CO | 39 ± 2 |
| C=C(P)C(=C=O)CO | 46 ± 2 |
| C=C1PC(O)=C1CO | 48 ± 2 |
| C=C1P2[C@H](O)[C@@]12CO | 90 ± 2 |
| C=C=C(CO)C(O)=P | 116 ± 2 |
| CC1=PC(O)=C1CO | 124 ± 2 |

| isomer | energy |
|---|---|
| CCNC1(C)NCNN1 | 0 |
| C=NNC(C)(N)NCC | 10 ± 3 |
| C=N[N-]C(C)([NH3+])NCC | 182 ± 3 |

| isomer | energy |
|---|---|
| CC1=CCC(C)C(=O)C1 | 0 |
| C=C(C)[C@H]1C[C@H](C)C1=O | 102 ± 2 |
| CC(=C=O)CC=C(C)C | 115 ± 2 |
| C=C(C)[C@H]1C[C@@]1(C)C=O | 123 ± 2 |
| C=CCC(C=O)C(=C)C | 128 ± 2 |
| C=C(C)C1=C(O)C(C)C1 | 137 ± 2 |

| isomer | energy |
|---|---|
| CCC1BC(OC#N)=NC1 | 0 |
| CC[C@H]1B[C@H](OC#N)N=C1 | 40 ± 3 |
| B/C(=N\C=C\CC)OC#N | 93 ± 3 |
| B[C@]1(OC#N)N=C[C@@H]1CC | 149 ± 3 |

| isomer | energy |
|---|---|
| NC1NC1=C(F)F | 0 |
| [NH-]C(C=[NH2+])=C(F)F | 1 ± 9 |
| FC1(F)[NH2+]C2N[C-]21 | 202 ± 2 |